Substituent effects on [R]COC(=O)CB(O)O, calculated (gas phase, electronic energies; products apart; closed-shell steps only; lowest routes found; machine-learned potential, ±0.8 kcal/mol)

R = difluoromethyl: O=C(CB(O)O)OCC(F)F → O=C=CB(O)O.OCC(F)F

| R | barrier (kcal/mol) | reaction energy (kcal/mol) |
|---|---|---|
| dimethylamino | 68.8 | +29.3 |
| acetyl | 70.0 | +33.4 |
| difluoromethyl | 72.6 | +28.2 |
| methoxy | 74.0 | +28.2 |
| propargyl | 76.6 | +33.4 |